Isomers by computed energy, kcal/mol (gas phase, electronic energies; best shapes found)

CC#COC#CC/C=C/OC  0.0
CC#COC#C[C@H]1C[C@@H]1OC  8.5 ± 0.4
C=C=C=[O+]/[C-]=C/[C@H]1C[C@@H]1OC  47.7 ± 2.0

CC(=[OH+])F  0.0
[OH+]=CCF  19.2 ± 0.3
FC1C[OH+]1  40.0 ± 0.3
OC[CH+]F  46.5 ± 0.3

O=C(O)CCOC(=S)CCCl  0.0
O=C(O)CCO/C(S)=C\CCl  15.7 ± 0.8
O=C1CCOC(CCCl)SO1  23.5 ± 0.8

C=C1[C@H](CC)CO[C@@H]1NO  0.0
C=C(/C=N\O)C(CC)CO  2.8 ± 0.7
C=C(/C=[NH+]\[O-])C(CC)CO  8.7 ± 0.7
CCC(CO)/C(C)=C/N=O  11.4 ± 0.7